Computed reactions, easiest found (gas phase, electronic energies; reactants and products apart; closed-shell steps only)

Reactions of BrC1N=CON1.C=CC1=C(Br)N1

| product | barrier (kJ/mol) | reaction energy (kJ/mol) |
|---|---|---|
| Br[C@@H]1NO[C@@H]2N1CC=C1N[C@@]12Br | 94 ± 9 | -131 ± 4 |
| C=CC1=C(Br)N1[C@@H]1N[C@@H](Br)NO1 | 141 ± 4 | -47 ± 4 |

* * *

Reactions of S=C1CCOCO1

| product | barrier (kJ/mol) | reaction energy (kJ/mol) |
|---|---|---|
| SC1=CCOCO1 | 236 ± 2 | 30 ± 2 |
| O=COCCC=S | 263 ± 2 | -18 ± 2 |
| C=C.C=O.O=C=S | 270 ± 2 | 52 ± 2 |
| C=CC(=S)OCO | 288 ± 2 | 4 ± 2 |
| OCOCC=C=S | 322 ± 2 | 92 ± 2 |

* * *

Reactions of BC1N=C(CN=C)C1=C

| product | barrier (kJ/mol) | reaction energy (kJ/mol) |
|---|---|---|
| C=NCC1=NCBC1=C | 37 ± 3 | -149 ± 3 |
| C=NCC1=NBCC1=C | 67 ± 3 | -216 ± 3 |
| C=NCC1=[NH+]C2[BH-]3CC312 | 297 ± 3 | 57 ± 3 |
| BC1=NC(CN=C)=C1C | 303 ± 3 | 111 ± 3 |

* * *

Reactions of CC1(N)C=CC1

| product | barrier (kJ/mol) | reaction energy (kJ/mol) |
|---|---|---|
| C=C/C=C(\C)N | 112 ± 2 | -65 ± 2 |
| C=C/C=C(/C)N | 157 ± 2 | -68 ± 2 |
| CC1([NH3+])C=C[CH-]1 | 290 ± 2 | 277 ± 2 |
| C=C1C=CC1.N | 313 ± 2 | 71 ± 2 |
| N[C@@]12CC[C@@H]1C2 | 359 ± 2 | 21 ± 2 |

* * *

Reactions of CSC(N)(O)F.OC(O)=CF

| product | barrier (kJ/mol) | reaction energy (kJ/mol) |
|---|---|---|
| CSC(N)(O)F.O=C(O)CF | 61 ± 3 | -110 ± 3 |
| CS.NC(=O)F.O=C(O)CF | 77 ± 3 | -126 ± 3 |

* * *

Reactions of F[C@@]12OO[C@@H]1[C@@H]2Cl

| product | barrier (kJ/mol) | reaction energy (kJ/mol) |
|---|---|---|
| FC1(Cl)C=COO1 | 42 ± 2 | -192 ± 2 |
| O=CC(Cl)C(=O)F | 71 ± 9 | -478 ± 2 |
| O=C[C@@]1(F)O[C@@H]1Cl | 165 ± 9 | -342 ± 2 |